Calculated reactions, lowest barriers found (electronic energies, gas phase; products apart; ±0.03 eV)

COC1CC(=S)C1(C)C

| product | barrier (eV) | reaction energy (eV) | kind |
|---|---|---|---|
| C=COC.CC(C)=C=S | 1.89 | 1.10 | retro-[2+2] cycloaddition |
| COC1C=C(S)C1(C)C | 2.54 | 0.29 |  |
| C=C(C)C(CC=S)OC | 2.80 | 0.22 |  |
| COC(CC=S)=C(C)C | 2.93 | 0.12 |  |
| CC1OCC(=S)C1(C)C | 3.81 | -0.99 |  |